Hydrogen transfer between molecules, calculated (gas phase, electronic energies; relative to the pair in contact; products in contact; machine-learned potential)

(barrier, reaction energy; kJ/mol)
CC(=O)CCCl.C[O-] → C=C([O-])CCCl.CO: 8 ± 2, -48 ± 2
C=C[O-].O=CCCl → C=CO.[O-]/C=C/Cl: 16 ± 2, -9 ± 2
C[O-].ClCc1ccco1 → CO.ClCc1c[c-]co1: 16 ± 3, 10 ± 3
ClCc1ccco1.[OH-] → Cl[CH-]c1ccco1.O: 16 ± 2, -11 ± 2
OCCCl.[CH2-]C#N → CC#N.[O-]CCCl: 16 ± 2, 7 ± 2
CP(C)CCl.[OH-] → CP(C)[CH-]Cl.O: 20 ± 2, -6 ± 2
O=[N+]([O-])c1ccc(CCl)cc1.[OH-] → O.[O-][N+]([O-])=C1C=C=C(CCl)C=C1: 25 ± 4, 14 ± 4
ClCc1ccco1.[OH-] → ClCc1cc[c-]o1.O: 25 ± 2, 5 ± 2
C[O-].ClCOc1ccccc1 → CO.Cl[CH-]Oc1ccccc1: 27 ± 3, 16 ± 3
C=C[O-].COC(=O)CCl → C=CO.CO/C([O-])=C\Cl: 31 ± 3, 18 ± 3
ClCCc1ccccc1.[OH-] → Cl[CH-]Cc1ccccc1.O: 37 ± 3, 35 ± 3
C[O-].N#Cc1ccc(CCl)cc1 → CO.N#Cc1[c-]cc(CCl)cc1: 41 ± 4, 29 ± 4
N#Cc1ccc(CCl)cc1.[OH-] → N#Cc1[c-]cc(CCl)cc1.O: 43 ± 3, 20 ± 3
C=C[O-].CC(=O)CCCl → C=C([O-])CCCl.C=CO: 45 ± 3, 23 ± 3
C=C[O-].CS(=O)(=O)CCl → C=CO.C=S(=O)([O-])CCl: 47 ± 3, 39 ± 3
C=C[O-].O=CCCl → CC=O.[O-]/C=C/Cl: 49 ± 2, -33 ± 2
C=CCCCl.[OH-] → O.[CH-]=CCCCl: 54 ± 2, 52 ± 2
ClCc1ccccc1.[CH2-]C#N → CC#N.Cl[CH-]c1ccccc1: 56 ± 3, -3 ± 3
CSCCl.[CH2-]C#N → CC#N.[CH2-]SCCl: 77 ± 2, 48 ± 2
C#CCCCl.[BH4-] → B.C=[C-]CCCl: 87 ± 2, 84 ± 2
C#CCCCl.[CH2-]C#N → C#CC[CH-]Cl.CC#N: 90 ± 2, 67 ± 2
ClCc1ccccc1.[CH2-]C#N → CC#N.ClCc1c[c-]ccc1: 97 ± 3, 83 ± 3
C=[NH2+].SCCl → C=N.[SH2+]CCl: 119 ± 2, 116 ± 1
CC#[O+].ClCc1ccco1 → C=C=O.ClCC1=CCC=[O+]1: 130 ± 3, 101 ± 3
OCCCl.[CH2-]C#N → CC#N.O[CH-]CCl: 154 ± 2, 152 ± 2